Isomers, calculated energies in kcal/mol (electronic energies, gas phase; best shapes found; machine-learned potential)

| isomer | energy |
|---|---|
| CO[C@H]1O[C@H](C)CC1=O | 0.0 |
| CO[C@H]1O[C@H](C)C=C1O | 9.3 ± 0.4 |
| C=CCC(=O)C(O)OC | 10.8 ± 0.4 |
| COC1=C(O)CC(C)O1 | 15.2 ± 0.4 |
| C=COC(OC)C(=C)O | 30.0 ± 0.4 |
| CO[C@H]1[OH+][C@H](C)C=C1[O-] | 62.5 ± 0.4 |

| isomer | energy |
|---|---|
| C[C@H]1CC(C)(C)[C@@H](O)C1=S | 0.0 |
| CC(C)CC(C)C(=S)C=O | 12.9 ± 0.7 |
| C[C@H]1CC(C)(C)[C@]1(S)C=O | 16.5 ± 0.7 |
| C=CCC(C)(C)/C(S)=C/O | 21.0 ± 0.7 |
| C[C@H]1CC(C)(C)[C@@]12S[C@@H]2O | 21.6 ± 0.7 |

| isomer | energy |
|---|---|
| C[C@@]12C=CC[C@@H]1N2 | 0.0 |
| CC1=CN[C@@H]2C[C@H]12 | 0.7 ± 0.5 |
| CC1=C[C@H]2C[C@@H]1N2 | 20.7 ± 0.5 |

| isomer | energy |
|---|---|
| C=C1OCC1=O | 0.0 |
| C=C=C(O)C=O | 2.3 ± 0.3 |
| C=C1OC=C1O | 23.6 ± 0.3 |